Calculated reaction energies (gas phase, electronic energies; reactants and products apart; closed-shell steps only; from a machine-learned potential, ±0.03 eV)

From FC(CS)CS.O=C(Br)CP

| product | reaction energy (eV) | kind |
|---|---|---|
| O=C(F)CP.SCC(Br)CS | -0.33 |  |
| Br.O=C(CP)C(F)(CS)CS | 0.14 |  |
| Br.O=C(CP)[C@H](S)[C@H](F)CS | 0.10 |  |

From CC(C)[C@H](N)O[C@H](F)S

| product | reaction energy (eV) | kind |
|---|---|---|
| CC(C)C(N)O.FC=S | 0.77 |  |
| CCC.N=COC(F)S | 0.78 |  |

From NCCC(=O)C(N)CN

| product | reaction energy (eV) | kind |
|---|---|---|
| C=N.N/C=C(\O)CCN | 1.43 |  |
| C=N.N/C=C(/O)CCN | 1.47 |  |
| NCC[C@]1(O)N[C@H]1CN | 0.85 |  |
| CCN.NC1CNC1=O | 0.64 |  |
| C=CN.NCC(N)[C]O | 3.08 |  |
| NCCN.O=C1CCN1 | 0.68 |  |
| C=N.NCCC(=O)CN | 1.08 |  |

From CCC1(C#CCCl)CCN1

| product | reaction energy (eV) | kind |
|---|---|---|
| C=C(C#CCCl)CC.C=N | 0.60 | retro-[2+2] cycloaddition |
| CCC12[C-]=C(CCl)[NH+]1CC2 | 2.17 | ring closure (ring of 4) |
| ClCC1CCC23CC[NH+]2[C-]13 | 1.16 |  |
| CCC12CCN1/C2=C/CCl | 0.16 |  |

From C[C@@H](C[C@H](C)N)NO

| product | reaction energy (eV) | kind |
|---|---|---|
| CC(=N)CC(C)N.O | -1.22 | loss of water |
| C/C=C/C(C)NO.N | 0.65 | loss of ammonia |
| C=CCC(C)N.NO | 1.03 |  |
| CN[C@H](O)C[C@H](C)N | -1.39 |  |
| C[C@H](N)CN[C@H](C)O | -1.35 |  |
| C.CC(N)C/C=N/O | 0.32 | loss of methane |

From C=CN(C)C(F)C#CNO

| product | reaction energy (eV) | kind |
|---|---|---|
| C=C=NC.ONC=C=CF | 1.04 |  |
| C=CN(C)C(F)C1=CN1O | 0.76 |  |